Calculated reaction energies (gas phase, electronic energies; reactants and products apart; closed-shell steps only)

C/C(=C/Br)NN.S/C=N\CCCl
- CC(CBr)(NN)S/C=N\CCCl: ΔE = -19.8 ± 0.8 kcal/mol
- C=C(NN)C(Br)N(CS)CCCl: ΔE = -15.2 ± 0.8 kcal/mol
- C[C@@H](NN)[C@H](Br)[C@@H](Cl)C/N=C\S: ΔE = -20.7 ± 0.8 kcal/mol
C=CC(=C)CF.CNC1=NCS1
- C=C(CF)[C@@H](C)[C@]1(NC)N=CS1: ΔE = -12.3 ± 0.9 kcal/mol
- C=CC(C)(CF)N(C)C1=NCS1: ΔE = -15.1 ± 0.8 kcal/mol
CC(C)CC(O)S
- CC(C)CC=S.O: ΔE = 13.2 ± 0.5 kcal/mol
- CC(C)CC=O.S: ΔE = 11.8 ± 0.5 kcal/mol
- CC(C)/C=C/S.O: ΔE = 14.1 ± 0.5 kcal/mol
- CC(C)C.OC=S: ΔE = 10.5 ± 0.5 kcal/mol
C/C(CN)=N/C(F)=S
- CC1(CN)N=C(F)S1: ΔE = 2.2 ± 0.6 kcal/mol
- CC(=C\N)/N=C(/F)S: ΔE = 3.5 ± 0.6 kcal/mol
C=C/N=N\S/C=N\C
- C/N=C\C/C=N/N=S: ΔE = 9.4 ± 0.6 kcal/mol
CC[C@@H]1O[C@@](C)(F)[C@H]1C
- C/C=C\[C@H](C)[C@@](C)(O)F: ΔE = -5.9 ± 0.6 kcal/mol
CC1=C=COC(C)(O)C1
- C#CC(=C)C.CC(=O)O: ΔE = -15.5 ± 0.4 kcal/mol
- CC(=O)CC(C)=C=CO: ΔE = -18.5 ± 0.4 kcal/mol
- C=C(C)O.CC#CC=O: ΔE = 6.6 ± 0.4 kcal/mol
C=CNC(C)=S.[SiH3]C1CC1
- C=CNC(C)S[SiH2]C1CC1: ΔE = -26.9 ± 0.7 kcal/mol
- CC(=S)NCC[C@@H]1C[C@H]1[SiH3]: ΔE = -24.3 ± 0.7 kcal/mol
O=CC1=C2ONC2C1
- N=CCC(=C=O)C=O: ΔE = -103.6 ± 0.6 kcal/mol
- C=C(C=O)C1=CNO1: ΔE = -38.8 ± 0.6 kcal/mol
C=C/C=C/C(O)(CN)CO
- C=CC[C@@H]1OC[C@@]1(O)CN: ΔE = 11.9 ± 0.7 kcal/mol
- C=CC[C@@H]1NC[C@@]1(O)CO: ΔE = 12.9 ± 0.7 kcal/mol
- C=C/C=C/C(O)CN.C=O: ΔE = 23.5 ± 0.7 kcal/mol
CN(O)C(C)(S)CCON
- C[NH+](O)C(C)([S-])CCON: ΔE = 10.2 ± 0.7 kcal/mol
- C[NH+]([O-])C(C)(S)CCON: ΔE = 15.9 ± 0.7 kcal/mol
- C=NC(C)(S)CCON.O: ΔE = -20.1 ± 0.7 kcal/mol
- CC(=S)N(C)O.CCON: ΔE = 3.5 ± 0.7 kcal/mol
- CC(S)CCON.CN=O: ΔE = 25.4 ± 0.7 kcal/mol
C=C(O)N(CCl)C(C)Cl
- C=C=O.CC(Cl)NCCl: ΔE = 14.2 ± 0.6 kcal/mol
- CC(=O)N(CCl)C(C)Cl: ΔE = -22.8 ± 0.6 kcal/mol
- C/C(O)=N/CCl.C=CCl: ΔE = 12.5 ± 0.6 kcal/mol
- C/C(O)=N\CCl.C=CCl: ΔE = 12.5 ± 0.6 kcal/mol
- C/C=N\CCl.C=C(O)Cl: ΔE = 26.6 ± 0.6 kcal/mol